Reactions found by calculation (electronic energies, gas phase; products apart; machine-learned potential, ±0.7 kcal/mol)

C=C(C)[C@H](CCl)[C@H:1]([OH:2])[NH:3]C>>C=C(C)C(CCl)[CH:1]=[O:2].C[NH2:3]
broken C1–N3, O2–H4; formed N3–H4
ΔE = 15.7 kcal/mol   Ea = 39.2 kcal/mol

C=C(C)[C@H](CCl)[C@H:1]([OH:2])[NH:3]C>>C=C(C)C(CCl)/[CH:1]=[N:3]\C.[OH2:2]
broken C1–O2, N3–H4; formed O2–H4
ΔE = 15.6 kcal/mol   Ea = 55.4 kcal/mol

C=C(C)[C@H](CCl)[C@H:1]([OH:2])[NH:3]C>>C=C(C)C(CCl)/[CH:1]=[N:3]/C.[OH2:2]
broken C1–O2, N3–H4; formed O2–H4
ΔE = 10.9 kcal/mol   Ea = 55.7 kcal/mol

C=C(C)[C@@H:1](CCl)[C@H:2](NC)[OH:3]>>C=C(C)/[C:1](CCl)=[CH:2]/NC.[OH2:3]
broken C1–H4, C2–O3; formed O3–H4
ΔE = 9.1 kcal/mol   Ea = 57.3 kcal/mol

CN[C@@H]([C@H](CCl)[C:2](C)=[CH2:1])[OH:3]>>CN[C@H]1[C@H](CCl)[C:2](C)([CH3:1])[O:3]1
broken O3–H4; formed C1–H4, C2–O3
ΔE = 2.4 kcal/mol   Ea = 65.5 kcal/mol

CN[C@@H]([C@H](CCl)[C:2](C)=[CH2:1])[OH:3]>>CN[C@H]1[C@H](CCl)[C@@H:2](C)[CH2:1][O:3]1
broken O3–H4; formed C1–O3, C2–H4
ΔE = -8.2 kcal/mol   Ea = 77.2 kcal/mol